Lowest calculated barriers found (gas phase, no zero-point energy; products apart; ±0.6 kcal/mol)

C=C(O/N=C/C)C(C)=N

| product | reaction energy (kcal/mol) | barrier (kcal/mol) |
|---|---|---|
| CC#N.CC(=N)C(C)=O | -41 | 26 |
| C=C=C(C)NC(C)N=O | 31 | 60 |